Isomers by computed energy, kcal/mol (gas phase, electronic energies; best shapes found; machine-learned potential, ±0.8 kcal/mol)

NC(=O)CSSCc1ccc(Cl)cc1  0.0
N=C(O)CSSCc1ccc(Cl)cc1  12.3
NC1=CSSCC2(C=CC(Cl)=CC2)O1  50.1

---

CC(=O)C(F)(N=O)OC(=N)S  0.0
C/C(OC(=O)NS)=C(\F)N=O  1.2
CC(=O)/C(F)=[N+](/[O-])NC(=O)S  1.5
C/C(OC(=S)NO)=C(\F)N=O  41.5
C/C(OC1(S)NO1)=C(\F)N=O  63.8

---

F[SiH2]CSSCC(F)F  0.0
C[SiH2]SSCC(F)(F)F  14.5
FC(F)(F)CSSC[SiH3]  39.7
FCC(F)(F)SSC[SiH3]  56.0

---

CC(=O)N1CSSCC(C)C1  0.0
C=C(C)CSSCNC(C)=O  9.7
CC(=O)NCSSCC1CC1  18.9
C=C(C)CSSCNC(=C)O  34.7